Calculated barriers (gas phase, no zero-point energy; closed-shell steps only; machine-learned potential, ±0.6 kcal/mol)

product, barrier (kcal/mol)

C#C[C@@H](C)C[C@@H](C)CCN
C=C(C)CCN.C=C=CC	59
CC(CCN)CC1(C)C=C1	77
C#CC(C)CC(C)C.C=N	106
C#C.C=CCC(C)CCN	108

---

C=C1C(=N)CCCC1=O
O=C1CCCC2=C1CN2	51
C=C1C(=N)CCC=C1O	69
C=CCC(=N)C(C)=C=O	74
C=CC(=O)CCCC#N	98
C=C(C#N)C(=O)CCC	103

---

C/C(Cl)=C(\N)N(C)C
CC(Cl)C(=N)N(C)C	46
C/C(Cl)=[C-]\[NH3+].C=NC	96

---

CNC(S)CNN
C[NH2+]C([S-])CNN	30
CNC(S)C=N.N	74